Calculated barriers (gas phase, no zero-point energy; relative to separate molecules; closed-shell steps only; machine-learned potential)

COC(C)(OC)C(C)=O
- C=O.CO/C(C)=C(\C)O: activation energy 2.53 ± 0.02 eV
- C=O.CO/C(C)=C(/C)O: activation energy 2.73 ± 0.02 eV
- C=C(OC)C(C)=O.CO: activation energy 2.75 ± 0.02 eV
- C=C(O)C(C)(OC)OC: activation energy 3.18 ± 0.02 eV
- COC1(OC)CC1(C)O: activation energy 3.64 ± 0.09 eV
- CO[C@@]1(C)OC[C@]1(C)O: activation energy 3.78 ± 0.02 eV
- COC(C)(CC=O)OC: activation energy 3.88 ± 0.02 eV

ClC1(Br)CNO1.O=C(F)N=S
- C=NO[C@@](Cl)(Br)[C@](O)(F)N=S: activation energy 2.30 ± 0.09 eV

C[C@@H]1[C@@H](CBr)C[C@@H]2O[C@H]12
- Br.C=C1C[C@@H]2O[C@@H]2[C@@H]1C: activation energy 2.51 ± 0.03 eV
- C[C@@H]1[C@@H](CBr)C=C[C@@H]1O: activation energy 2.77 ± 0.03 eV
- C[C@H]1CC(=O)C[C@@H]1CBr: activation energy 2.93 ± 0.09 eV
- C[C@H]1C(=O)CC[C@@H]1CBr: activation energy 2.93 ± 0.09 eV
- C=C(C)C(CBr)CC=O: activation energy 3.13 ± 0.03 eV
- CO[C@@H]1C=C[C@@H](CBr)C1: activation energy 4.34 ± 0.09 eV

CO[C@@H]1OC(=S)S[C@@H](C)S1
- CC=S.COC=S.O=C=S: activation energy 1.51 ± 0.03 eV
- C=CSC(OC)OC(=S)S: activation energy 2.58 ± 0.03 eV
- CSC(=O)SC(C)SC=O: activation energy 3.04 ± 0.03 eV
- COC(OC=S)SC(C)=S: activation energy 3.21 ± 0.09 eV
- C=CSC(=S)OC(S)OC: activation energy 3.30 ± 0.03 eV
- CSC(C)SC(=S)OC=O: activation energy 3.30 ± 0.03 eV

C=C1CN=C1C.O=c1[nH]sn(S)[nH]o1
- CC1=NCC1COc1nsn(S)[nH]o1: activation energy 1.77 ± 0.04 eV
- CC1=NCC1Cn1oc(=O)[nH]sn1S: activation energy 3.04 ± 0.04 eV

COC(=O)C(CC(F)(F)F)(OC)OC
- CO.COC(=O)/C(=C/C(F)(F)F)OC: activation energy 2.93 ± 0.04 eV
- COC.COC(=O)C(=O)CC(F)(F)F: activation energy 3.13 ± 0.04 eV
- C=O.CO/C(O)=C(\CC(F)(F)F)OC: activation energy 3.21 ± 0.04 eV
- COC(=O)C(C=C(F)F)(OC)OC.F: activation energy 3.22 ± 0.04 eV
- C=O.COC([C]O)(CC(F)(F)F)OC: activation energy 4.67 ± 0.04 eV

C=C=CC(NCCC)C(N)N
- C=C=CC(C=N)NCCC.N: activation energy 2.39 ± 0.03 eV

CCC(Cl)CCN
- C/C=C/CCN.Cl: activation energy 2.37 ± 0.02 eV
- CC/C=C\CN.Cl: activation energy 2.44 ± 0.02 eV
- C=CC(Cl)CC.N: activation energy 2.87 ± 0.02 eV
- CCC(CN)CCl: activation energy 3.17 ± 0.02 eV
- CC(CCl)CCN: activation energy 3.21 ± 0.02 eV
- C=N.CCC(C)Cl: activation energy 4.64 ± 0.02 eV